Isomers by computed energy, kJ/mol (gas phase, no zero-point energy; best shapes found; ±3 kJ/mol)

isomer,energy
O/C=C1\OCCC\C1=N/Br,0
CC1COC(C=O)=C1NBr,1
O/C=C1\OCCC\C1=N\Br,7
C=CC/C(NBr)=C(\O)C=O,43
O/C=C1\OC[C@H]2C[C@@]12NBr,79